Calculated relative energies of isomers, kcal/mol (gas phase, electronic energies; best shapes found; from a machine-learned potential, ±0.6 kcal/mol)

isomer,energy
C=COC(P)C(=O)OC,0
C=C(OC)C(P)OC=O,1
CO[C@@]1(C=P)C[C@H](O)O1,15
CO[C@]12C[C@H](O[C@@H]1P)O2,24

isomer,energy
CC1=C[C@H]2CS[C@@H]1C2,0
C/C=C(C)/C=C/C=S,18
CC1=C=CCSC1C,42

isomer,energy
SC#CCB(S)Br,0
S=C=CC(Br)BS,18
SBC(S)=C=CBr,28
SBC=C=C(S)Br,29
SBC(Br)C#CS,31

isomer,energy
N=C1CCC(Cl)(Cl)C1=O,0
CC(Cl)(CCl)C(=O)C#N,3
CCC(Cl)(Cl)C(=O)C#N,7
N#CC1(O)CCC1(Cl)Cl,14

isomer,energy
O=C1NC=CCC1=S,0
O=C1N=C[C@H]2C[C@@]12S,16
N=CC1CC(=C=O)S1,38
S=C1C[C@H]2O[C@]13N[C@@H]23,97

isomer,energy
CC/C(O)=C(\S)Cl,0
CCC(O)C(=S)Cl,1
CC[C@H]1O[C@@]1(S)Cl,18

isomer,energy
CC(N)(S)C1=NCNCC1=O,0
C[C@]1(N)S[C@@]2(O)CNCN=C21,3
CC([NH3+])([S-])C1=NCNCC1=O,13
C=C(O)/C(=N\C=N)C(C)(N)S,16

isomer,energy
O=CO[C@H](Cl)[C@H](O)C=O,0
O=C[C@H]1O[C@H](O)O[C@@H]1Cl,2
O=C[C@@]1(O)OCO[C@@H]1Cl,8
O=C[C@H]1OOCO[C@@H]1Cl,68

isomer,energy
C=NSC(O)(CC)CCO,0
CCC1(O)CCO/S1=N\C,10
CCON(C)SC(=O)CC,25
CCC1(O)CCON(C)S1,26
CCC(=O)CCON(C)S,30
CC/C(O)=C\CO[NH+](C)[S-],47

isomer,energy
CC(=O)C(C)(C)OCC=S,0
C=C(O)C(C)(C)OCC=S,11
C=C1OSCCOC1(C)C,13
C[C@]1(OCC=S)C[C@]1(C)O,22